Easiest calculated reactions found for CSC[Si](C)(C)Cl, by partner (gas phase, no zero-point energy; relative to separate molecules; products apart, ions in contact; closed-shell steps only)

- imidazole → C.CSC[Si](C)(Cl)n1ccnc1 (barrier 59.0 ± 0.8 kcal/mol, reaction energy -14.3 ± 0.8 kcal/mol)
- hydroxylamine → CSC.C[Si](C)(Cl)ON (barrier 42.3 ± 0.6 kcal/mol, reaction energy -23.3 ± 0.6 kcal/mol)
- methanol → C.CO[Si](C)(Cl)CSC (barrier 46.1 ± 0.6 kcal/mol, reaction energy -26.4 ± 0.6 kcal/mol)
- 1-methoxybutadiene → CO/C=C\CCC(SC)[Si](C)(C)Cl (barrier 75.3 ± 0.9 kcal/mol, reaction energy -20.1 ± 0.9 kcal/mol)
- hydrazine → CSC[Si](C)(C)[NH2+]N.[Cl-] (barrier 15.5 ± 0.6 kcal/mol, reaction energy 6.1 ± 0.6 kcal/mol)
- 1,3-butadiene → C/C=C\CC[Si](C)(Cl)CSC (barrier 58.8 ± 2.2 kcal/mol, reaction energy -18.1 ± 0.8 kcal/mol)